Computed reactions and their energies (gas phase, no zero-point energy; products apart; closed-shell steps only; from a machine-learned potential)

# NCC(=O)/C=C(/O)C1CCC1
* CCCC1OC(CN)=CC1=O, energy change -20.5 ± 0.8 kcal/mol


# CC(C)C(=O)CS
* CC(C)C1(O)CS1, energy change 8.3 ± 0.5 kcal/mol
* CC(C)=C(O)CS, energy change 9.0 ± 0.5 kcal/mol
* C=S.CC(C)C=O, energy change 32.1 ± 0.5 kcal/mol
* C=CC.O=CCS, energy change 31.0 ± 0.5 kcal/mol
* CC(C)=C=O.CS, energy change 29.3 ± 0.5 kcal/mol


# C=C/C(O)=C/C(=O)Cc1ccc(Cl)cc1
* C=CC(=O)/C=C(\O)Cc1ccc(Cl)cc1, energy change 1.6 ± 1.1 kcal/mol


# C=N[C@@H](C)[C@](N)(O)F
* C=NC(C)C(N)=O.F, energy change -2.5 ± 0.6 kcal/mol
* C=NC(C)C(=N)O.F, energy change 10.3 ± 0.6 kcal/mol
* C=NC(C)C(=O)F.N, energy change 8.5 ± 0.6 kcal/mol
* C/C=N/C.N=C(O)F, energy change 15.7 ± 0.6 kcal/mol
* C=NC(C)C(=N)F.O, energy change 17.1 ± 0.6 kcal/mol


# CC(=O)CC(=O)/C=C(\O)c1ccc(F)cc1
* CC(=O)C/C(O)=C/C(=O)c1ccc(F)cc1, energy change 0.3 ± 1.1 kcal/mol


# C=C[C@@H]1[C@H]2C=C[C@@H]12
* C=CC1C=CC=C1, energy change -45.8 ± 0.3 kcal/mol
* C=C/C=C1\C=CC1, energy change -23.4 ± 0.3 kcal/mol
* C=C=CC1C=CC1, energy change -6.3 ± 0.3 kcal/mol


# N#CCC(=O)/C=C\O
* N#CC/C(O)=C/C=O, energy change 0.8 ± 0.6 kcal/mol
* N#C/C=C(O)\C=C/O, energy change 10.7 ± 0.6 kcal/mol
* CC#N.O=C=CC=O, energy change 22.3 ± 0.6 kcal/mol
* C=C=NC(O)C=C=O, energy change 44.2 ± 0.6 kcal/mol
* N=C=CC(=O)/C=C\O, energy change 19.4 ± 0.6 kcal/mol
* C=C=N.O=C=C=CO, energy change 67.8 ± 0.6 kcal/mol
* O=C1C[C]N/C1=C/O, energy change 41.4 ± 0.6 kcal/mol


# CO[C@]1(C)C[C@@H](C)C1
* C=C(C)OC.C=CC, energy change 16.6 ± 0.3 kcal/mol
* C=C1CC(C)C1.CO, energy change 20.9 ± 0.3 kcal/mol
* C=CCC(C)(C)OC, energy change -1.9 ± 0.3 kcal/mol